Retro-[4+2] cycloaddition, calculated barrier and reaction energy (gas phase, no zero-point energy; products apart; closed-shell steps only)

(barrier, reaction energy; kJ/mol)
C=CSC1=COOC(=O)O1>>C=CSC(=O)C=O.O=C=O  13 ± 3  -348 ± 3
CC1OC=CNO1>>CC=O.N=CC=O  78 ± 2  -85 ± 2
CO[C@]1(F)C[C@@H]2C(O)=C2O1>>C=C(F)OC.O=C1C=C1O  114 ± 3  -18 ± 3
N=C1CCN=C=N1>>C=C.N#CN=C=N  133 ± 2  37 ± 2
CC1=C=NC2(CO2)NC1>>C=N.CC#C/N=C1/CO1  140 ± 3  97 ± 3
CC1=C=CCSC1C>>C=CC#CC.CC=S  149 ± 2  82 ± 2
CC1=C=CCSC1C>>C#C/C(C)=C\C.C=S  153 ± 3  102 ± 2
CNC1(C)C=CCCS1>>C=C/C=C(/C)NC.C=S  186 ± 3  167 ± 3
CCC1=C=C(C)CCC1Br>>C=C(C)C#CCC.C=CBr  209 ± 3  87 ± 3
CC1=NS[C@](C)(Cl)P[C@H]1O>>C/C(=C\O)N=S.CC(=P)Cl  217 ± 9  202 ± 9
CC1=C(CC=O)CCCO1>>C=C.C=C(CC=O)C(C)=O  229 ± 2  111 ± 2
SC1=C2N[C@H]2CN[C@H]1CCl>>C=N.S/C(=C\CCl)C1=CN1  291 ± 3  196 ± 3